Computed reactions, easiest found (gas phase, no zero-point energy; reactants and products apart; closed-shell steps only)

**CCN1CN(C)C=N1**
- CCN1C=[N+](C)C[N-]1: activation energy 61.6 ± 0.6 kcal/mol   ΔE +25.2 ± 0.6 kcal/mol  (hydrogen shift)
- C.CCn1cncn1: activation energy 62.6 ± 2.1 kcal/mol   ΔE -23.5 ± 0.6 kcal/mol  (loss of methane)
- CCN1CN(C)[C]N1: activation energy 64.9 ± 0.6 kcal/mol   ΔE +25.6 ± 0.6 kcal/mol  ([1,2] hydrogen shift)
- C=C.CN1CN=NC1: activation energy 68.1 ± 0.6 kcal/mol   ΔE +29.4 ± 0.6 kcal/mol  (loss of ethylene)
- C=C.CN1C=NNC1: activation energy 74.9 ± 0.6 kcal/mol   ΔE +25.0 ± 0.6 kcal/mol  (loss of ethylene)
- C/C=N/CN(C)C=N: activation energy 76.9 ± 0.6 kcal/mol   ΔE -12.7 ± 0.6 kcal/mol
- [C-]#[N+]N(CC)CNC: activation energy 77.4 ± 0.6 kcal/mol   ΔE +28.7 ± 0.6 kcal/mol


**CN1[PH]2=CC12CN.COC#CS**
- COC(=C=S)C1(CN)CPN1C: activation energy 5.4 ± 0.8 kcal/mol   ΔE -44.1 ± 0.8 kcal/mol


**C[C@@H]1N(C)[Si@]1(C)CCF**
- C=C[Si](C)(CCF)NC: activation energy 55.5 ± 0.7 kcal/mol   ΔE -23.7 ± 0.6 kcal/mol


**C=C(C)C#CC(C)(C)N**
- C#CC(=C)C.CC(C)=N: activation energy 70.5 ± 0.6 kcal/mol   ΔE +19.3 ± 0.6 kcal/mol
- CC(C)=C=C1CC1(C)N: activation energy 80.4 ± 0.6 kcal/mol   ΔE +18.2 ± 0.7 kcal/mol
- C=C(C)/C=C1/NC1(C)C: activation energy 90.0 ± 0.7 kcal/mol   ΔE +3.7 ± 0.6 kcal/mol
- CC(C)(N)C1=C2CC21C: activation energy 100.6 ± 0.7 kcal/mol   ΔE +39.6 ± 0.6 kcal/mol


**CN(CO)C(O)=C=O**
- C/N=C(/O)C=O.C=O: activation energy 34.0 ± 0.7 kcal/mol   ΔE -4.4 ± 0.6 kcal/mol  (loss of formaldehyde)
- C=O.CNC(O)=C=O: activation energy 46.1 ± 0.6 kcal/mol   ΔE +19.7 ± 0.6 kcal/mol  (loss of formaldehyde)
- CN1COC(O)=C1O: activation energy 49.1 ± 0.6 kcal/mol   ΔE -8.2 ± 0.6 kcal/mol


**CC[C@@H](OC)[C@@H](C)CS**
- C.CCC(=O)C(C)CS: activation energy 90.3 ± 2.1 kcal/mol   ΔE -7.8 ± 0.6 kcal/mol  (loss of methane)


**C[C@@H]1SS[C@@]1(O)F**
- CC(SS)C(=O)F: activation energy 33.4 ± 0.5 kcal/mol   ΔE -16.2 ± 0.5 kcal/mol


**N#CC1(O)NO1.OC(F)C=S**
- N#C[C@@]1(O)NS[C@H]([C@H](O)F)O1: activation energy 40.1 ± 2.3 kcal/mol   ΔE -65.3 ± 0.8 kcal/mol
- N#C[C@@]1(OSC[C@H](O)F)NO1: activation energy 55.4 ± 0.8 kcal/mol   ΔE -3.0 ± 0.8 kcal/mol  (addition)
- N#C/C([O-])=N\[S+]=C\C(O)F.O: activation energy 61.7 ± 0.8 kcal/mol   ΔE -35.1 ± 0.8 kcal/mol